Calculated reactions, lowest barriers found (gas phase, electronic energies; reactants and products apart; ±0.7 kcal/mol)

CC/C(CO)=C(/C)NCO
  C=O.CCC(CO)C(C)=N   ΔE 11.5 kcal/mol   barrier 41.8 kcal/mol  (loss of formaldehyde)
  C=O.CC/C(CO)=C(/C)N   ΔE 14.7 kcal/mol   barrier 44.6 kcal/mol  (loss of formaldehyde)
  C=N.CC/C(CO)=C(/C)O   ΔE 17.8 kcal/mol   barrier 83.2 kcal/mol


CC(C)([OH2+])C#N
  CC(C)(O)C#[NH+]   ΔE -13.3 kcal/mol   barrier 39.8 kcal/mol  ([1,4] hydrogen shift)
  [C-]#[N+]C(C)(C)[OH2+]   ΔE 16.5 kcal/mol   barrier 68.3 kcal/mol  ([1,2] shift of a group)


C#CCSC.C=CCON=S
  CSC=C=CCCCON=S   ΔE -29.4 kcal/mol   barrier 30.7 kcal/mol  (addition)
  CSC=C=CC(C)CON=S   ΔE -31.8 kcal/mol   barrier 32.1 kcal/mol  (addition)
  CSC/C=C/C/C=C/ON=S   ΔE -38.8 kcal/mol   barrier 34.9 kcal/mol  (addition)